Lowest calculated barriers found (gas phase, electronic energies; relative to separate molecules; products apart, ions in contact; closed-shell steps only; machine-learned potential)

CS/C(C)=C1/COC(C)C1
- C.CC(=S)C1=CC(C)OC1: ΔE 51 ± 3 kJ/mol; barrier 284 ± 3 kJ/mol  (loss of methane)
- C=C(CC(C)=O)C(C)SC: ΔE -17 ± 3 kJ/mol; barrier 310 ± 9 kJ/mol
- C/C=C/C(CO)=C(/C)SC: ΔE 45 ± 3 kJ/mol; barrier 332 ± 3 kJ/mol
- C=C=C1COC(C)C1.CS: ΔE 159 ± 3 kJ/mol; barrier 372 ± 3 kJ/mol  (loss of methanethiol)

CP(C)C1=C([O-])OC(=O)C1O
- CP(C)C1=C=C([O-])OC1=O.O: ΔE 93 ± 3 kJ/mol; barrier 159 ± 3 kJ/mol  (loss of water)

C[C@H]1O[C@@H]1C=C=O
- CC(=O)/C=C\C=O: ΔE -97 ± 1 kJ/mol; barrier 150 ± 1 kJ/mol
- CCC(=O)C=C=O: ΔE -128 ± 1 kJ/mol; barrier 269 ± 8 kJ/mol

CC[SiH](BCO)C=O
- CC[Si@H]1BCO[C@H]1O: ΔE -21 ± 2 kJ/mol; barrier 164 ± 2 kJ/mol
- CC[Si]1(BCO)CO1: ΔE -36 ± 2 kJ/mol; barrier 248 ± 9 kJ/mol
- CC/[Si](BCO)=C/O: ΔE 73 ± 2 kJ/mol; barrier 250 ± 2 kJ/mol  ([1,3] hydrogen shift)

C[C@H]1CCC(=O)OC[C@H]1C#N
- C=C(C#N)C(C)CCC(=O)O: ΔE 3 ± 3 kJ/mol; barrier 250 ± 3 kJ/mol
- C=CCCC(=O)OCC=C=N: ΔE 163 ± 3 kJ/mol; barrier 309 ± 3 kJ/mol
- C[C@@H](CC=C=O)[C@H](C#N)CO: ΔE 120 ± 3 kJ/mol; barrier 331 ± 3 kJ/mol
- C=C(O)OCC(C#N)C(=C)C: ΔE 156 ± 3 kJ/mol; barrier 338 ± 3 kJ/mol
- C[C@H]1CCC(=O)OC[C@]12C=N2: ΔE 170 ± 3 kJ/mol; barrier 374 ± 9 kJ/mol
- O=C1CC[C@@H]2CN[C][C@@H]2CO1: ΔE 161 ± 3 kJ/mol; barrier 387 ± 3 kJ/mol

C[C@H]1[C@H](C)[C@@H](C#N)[C@H]1Cl
- C/C=C/C#N.C/C=C\Cl: ΔE 82 ± 3 kJ/mol; barrier 251 ± 9 kJ/mol  (retro-[2+2] cycloaddition)
- C=C[C@H](C)[C@H](Cl)CC#N: ΔE -5 ± 3 kJ/mol; barrier 261 ± 9 kJ/mol
- C[C@H]1[C@@H]2CC(=N)[C@H]1[C@H]2Cl: ΔE 35 ± 3 kJ/mol; barrier 412 ± 3 kJ/mol

CC/C(=C/O)N(C)C
- C/C=C(\[CH-]O)[NH+](C)C: ΔE 247 ± 2 kJ/mol; barrier 305 ± 2 kJ/mol  ([1,3] hydrogen shift)
- C.CC/C(C=O)=N/C: ΔE 23 ± 2 kJ/mol; barrier 319 ± 2 kJ/mol  (loss of methane)

OC12CCN1O2.O[C@H]1CO[C@H]1Cl
- O=C1CCNO1.O[C@H]1CO[C@H]1Cl: ΔE -155 ± 4 kJ/mol; barrier 135 ± 4 kJ/mol